Dissociation: 6 computed examples (gas phase, electronic energies; products in contact; machine-learned potential)

(barrier, reaction energy; kJ/mol)
- C=NON1CC(NC)C=C1O → C=[N+]=O.CNC1C=C(O)[N-]C1: 67 ± 9, 48 ± 9
- C[S+](C)CC1([N+](=O)[O-])C=C([O-])OC1=O → C[S+](C)CC1=CC(=O)OC1=O.O=N[O-]: 5 ± 4, -36 ± 4
- CCCC(Cl)(CC)NC → CCC/C(CC)=[NH+]/C.[Cl-]: 73 ± 3, 19 ± 3
- OP(O)ON1C=C=NNC1 → C1#[N+]NCN=C1.[O-]P(O)O: 33 ± 3, -96 ± 9
- C=CCC([O-])(F)F → C=CCC(=O)F.[F-]: 63 ± 2, 31 ± 2
- CCCC(Cl)(CC)NC → CCC/C(CC)=[NH+]\C.[Cl-]: 62 ± 3, 26 ± 3